Computed reactions and their energies (gas phase, no zero-point energy; products apart; closed-shell steps only)

C[BH:1][CH:2]=[CH2:3] → C[B:1]1[CH2:2][CH2:3]1 (rearrangement): broken B1-H4; formed B1-C3, C2-H4; reaction energy 11.7 ± 0.3 kcal/mol

C[BH:1][CH:2]=[CH2:3] → C[BH2:1].[CH:2]#[CH:3] (loss of acetylene): broken B1-C2, C3-H4; formed B1-H4; reaction energy 51.7 ± 0.3 kcal/mol

[BH:1]([CH3:2])[CH:3]=[CH2:4] → [BH:1]1[CH:3]([CH3:2])[CH2:4]1 (rearrangement): broken B1-C2; formed B1-C4, C2-C3; reaction energy 25.0 ± 0.3 kcal/mol

C([BH:1][CH3:2])=[CH2:3] → C1=[CH:3][BH:1]1.[CH4:2] (loss of methane): broken B1-C2, C3-H4; formed B1-C3, C2-H4; reaction energy 29.1 ± 0.3 kcal/mol

C[C:2]([BH:1]Cc1ccco1)=[O:3] → C[CH:2]1[B:1](Cc2ccco2)[O:3]1 (rearrangement): broken B1-H4; formed B1-O3, C2-H4; reaction energy -17.0 ± 0.7 kcal/mol

C[C:2](B[CH2:1]c1occ[cH:4]1)=[O:3] → C[C@:2]1([OH:3])B[CH:1]=C2OC=C[C@@H:4]21 (rearrangement): broken C1-H5; formed C2-C4, O3-H5; reaction energy 7.0 ± 0.7 kcal/mol

B(Cc1ccco1)C([CH3:1])=[O:2] → B(Cc1ccco1)C(=[CH2:1])[OH:2] ([1,3] hydrogen shift): broken C1-H3; formed O2-H3; reaction energy 4.2 ± 0.7 kcal/mol

CC(=O)[BH:1][CH2:2]c1cc[cH:3][o:4]1 → CC(=O)[BH-:1]1[CH:3]2C=CC(=[CH2:2])[O+:4]12 (rearrangement): broken B1-C2; formed B1-C3, B1-O4; reaction energy 17.0 ± 0.7 kcal/mol

CC(=O)[BH:1]C[c:2]1cc[cH:3]o1 → CC(=O)[B:1]1C[C:2]12C=C[CH2:3]O2 (rearrangement): broken B1-H4; formed B1-C2, C3-H4; reaction energy 39.0 ± 0.7 kcal/mol

CC([BH:1]C[c:3]1[cH:4]cc[o:5]1)=[O:2] → CC1=[O+:2][BH-:1]1C[CH:3]=[C:4]=CC=[O:5] (rearrangement): broken C3-O5, C4-H6; formed B1-O2, C3-H6; reaction energy 32.9 ± 0.7 kcal/mol

[BH2:1][CH2:2][SiH3:3] → [BH:1]([CH3:2])[SiH3:3] (rearrangement): broken B1-H4, C2-Si3; formed B1-Si3, C2-H4; reaction energy 7.5 ± 0.2 kcal/mol

B[CH2:1][SiH3:2] → B[CH:1]=[SiH2:2].[H:3][H:4] (loss of hydrogen): broken C1-H3, Si2-H4; formed H3-H4; reaction energy 46.5 ± 0.2 kcal/mol

N#Cc1cc[c:3]([BH:1][CH2:2]B(O)[OH:5])[cH:4]c1 → N#CC1=C[CH2:4][C:3]2(C=C1)[BH:1][O:5]B(O)[CH2:2]2 (rearrangement): broken B1-C2, O5-H6; formed B1-O5, C2-C3, C4-H6; reaction energy -1.6 ± 1.0 kcal/mol

N#Cc1cc[c:1](BCB(O)[OH:3])[cH:2]c1 → N#CC1=C[C@H:2]2[C@@H:1](BCB(O)[O:3]2)C=C1 (rearrangement): broken O3-H4; formed C1-H4, C2-O3; reaction energy 28.2 ± 0.9 kcal/mol

CS(=O)([CH2:1]BCl)=[O:2] → CS(=O)(=[CH:1]BCl)[OH:2] ([1,3] hydrogen shift): broken C1-H3; formed O2-H3; reaction energy 22.1 ± 0.5 kcal/mol

O=S(CBCl)([CH3:1])=[O:2] → O=S(CBCl)(=[CH2:1])[OH:2] ([1,3] hydrogen shift): broken C1-H3; formed O2-H3; reaction energy 46.1 ± 0.5 kcal/mol

C=C(C)B[CH2:1][CH2:2][O:3]C → C=C(C)B[CH:1]=[CH2:2].C[OH:3] (loss of methanol): broken C1-H4, C2-O3; formed O3-H4; reaction energy 13.7 ± 0.6 kcal/mol

C[BH:1][CH2:2][NH2:3] → C[BH2-:1][NH+:3]=[CH2:2] (rearrangement): broken B1-C2, N3-H4; formed B1-N3, B1-H4; reaction energy 1.3 ± 0.3 kcal/mol

C([BH2:1])[OH:2] → C1[BH2-:1][OH+:2]1 (ring closure (ring of 3)): formed B1-O2; reaction energy -0.4 ± 0.2 kcal/mol

[BH2:1][CH2:2][OH:3] → [BH:1]=[CH2:2].[OH2:3] (loss of water): broken B1-H4, C2-O3; formed O3-H4; reaction energy 21.1 ± 0.2 kcal/mol